Loss of butadiene, calculated (gas phase, electronic energies; products apart, ions in contact; closed-shell steps only)

(barrier, reaction energy; kcal/mol)
C=CC(C)N=C=C=NC(=O)F>>C=CC=C.N#C/C=N/C(=O)F  29.5 ± 0.8  -20.3 ± 0.8
C=CCC[S-]>>C=CC=C.[SH-]  42.7 ± 0.3  +7.1 ± 0.3
C=CCCN(C)[N+](=O)[O-]>>C/N=[N+](\[O-])O.C=CC=C  53.9 ± 0.6  +24.0 ± 0.6
[S-]CC1CC1>>C=CC=C.[SH-]  63.9 ± 2.0  +2.3 ± 0.4
C=CC(C)OCS>>C=CC=C.OCS  67.5 ± 0.5  +14.9 ± 0.5